Isomers, calculated energies in kcal/mol (gas phase, electronic energies; best shapes found; machine-learned potential, ±0.5 kcal/mol)

O[C@@H]1[SiH2]OC[C@H]1Cl  0.0
CC(Cl)O[SiH2]C=O  6.4
O=C[SiH2]OCCCl  11.8
[CH2-]/[O+]=[SiH]\OCCCl  40.0
O/C=[SiH]/OCCCl  40.5